Calculated reactions, lowest barriers found (gas phase, no zero-point energy; products apart)

{"reactant": "C[C@@H](O)[C@@]1(C)OC1=O", "reactions_kcal_mol": [{"product": "CC(=O)C(C)O.[C-]#[O+]", "barrier": 28.7, "reaction_energy": -14.6, "error": 0.3, "type": "retro-[2+1] cycloaddition"}, {"product": "C=C(C(=O)O)C(C)O", "barrier": 41.5, "reaction_energy": -23.5, "error": 0.3}]}

{"reactant": "C=CC1=C(F)O[C@@H](Br)[C@@H]1C", "reactions_kcal_mol": [{"product": "Br.C=Cc1c(C)coc1F", "barrier": 43.1, "reaction_energy": 7.8, "error": 0.7, "type": "loss of hydrogen bromide"}, {"product": "C=C[C@]1(C(=O)F)[C@@H](C)[C@@H]1Br", "barrier": 48.6, "reaction_energy": -1.8, "error": 2.1, "type": "[1,3] shift of a group"}, {"product": "C[C@@H]1C2=CC[C@]2(F)O[C@H]1Br", "barrier": 54.7, "reaction_energy": 18.9, "error": 0.7, "type": "ring closure (ring of 4)"}, {"product": "C/C=C1\\C(C)=COC1(F)Br", "barrier": 71.6, "reaction_energy": -3.9, "error": 0.7}]}